Easiest reactions found, calculated (gas phase, no zero-point energy; products apart; from a machine-learned potential)

{"reactant": "FC1=CC2(CC2)C1", "reactions_kj_mol": [{"product": "C=C(F)C=C1CC1", "barrier": 175, "reaction_energy": -13, "error": 2, "type": "ring opening"}, {"product": "CCC1=CC(F)=C1", "barrier": 292, "reaction_energy": 104, "error": 2}, {"product": "FC12C=C(CC1)C2", "barrier": 339, "reaction_energy": 187, "error": 9, "type": "[1,3] shift of a group"}, {"product": "FC1[C@H]2[C@H]1C21CC1", "barrier": 343, "reaction_energy": 101, "error": 2}, {"product": "FCC1=CC12CC2", "barrier": 451, "reaction_energy": 139, "error": 2}]}

{"reactant": "C=C(O)/C(=C/O)C(=O)Br", "reactions_kj_mol": [{"product": "C=C(O)/C(C=O)=C(/O)Br", "barrier": 36, "reaction_energy": 33, "error": 3, "type": "[1,5] hydrogen shift"}, {"product": "Br.C=C(O)C(=C=O)C=O", "barrier": 99, "reaction_energy": 89, "error": 3, "type": "loss of hydrogen bromide"}, {"product": "C=C1OC(O)(Br)/C1=C\\O", "barrier": 287, "reaction_energy": 122, "error": 3}, {"product": "O=C(Br)[C@H]1C(=O)C[C@H]1O", "barrier": 299, "reaction_energy": 13, "error": 3}]}

{"reactant": "C#CC(N)(NC)SC#CCC", "reactions_kj_mol": [{"product": "CCC(=C=S)C=C=C(N)NC", "barrier": 82, "reaction_energy": -89, "error": 3, "type": "[3,3] sigmatropic shift"}, {"product": "C#C/C(N)=N\\C.CCC#CS", "barrier": 220, "reaction_energy": 40, "error": 3}, {"product": "C=C1N(C)C1(N)SC#CCC", "barrier": 378, "reaction_energy": 20, "error": 3}]}

{"reactant": "CCN1C=CCC(C(C)O)=N1", "reactions_kj_mol": [{"product": "CC[NH+]1C=CC=C(C(C)O)[N-]1", "barrier": 177, "reaction_energy": 124, "error": 3, "type": "hydrogen shift"}, {"product": "C=C/C=N/CC.CC(O)C#N", "barrier": 189, "reaction_energy": 59, "error": 3, "type": "retro-[4+2] cycloaddition"}, {"product": "C=C.CC(O)C1=NN=CCC1", "barrier": 277, "reaction_energy": 114, "error": 3, "type": "loss of ethylene"}, {"product": "C=CC1=NN(CC)C=CC1.O", "barrier": 294, "reaction_energy": 55, "error": 3, "type": "loss of water"}, {"product": "C.CCN1C=CCC(C=O)=N1", "barrier": 402, "reaction_energy": 41, "error": 3, "type": "loss of methane"}]}

{"reactant": "COC/C(N)=C/S", "reactions_kj_mol": [{"product": "COCC(=N)CS", "barrier": 171, "reaction_energy": 6, "error": 2}, {"product": "C=C(N)CS.C=O", "barrier": 232, "reaction_energy": 50, "error": 2, "type": "loss of formaldehyde"}, {"product": "C=C(N)C=S.CO", "barrier": 277, "reaction_energy": 53, "error": 2, "type": "loss of methanol"}, {"product": "COCC(=N)C=S.[H][H]", "barrier": 277, "reaction_energy": 146, "error": 2, "type": "loss of hydrogen"}]}

{"reactant": "C=C(COC)NF", "reactions_kj_mol": [{"product": "COCC(=N)CF", "barrier": 177, "reaction_energy": -199, "error": 2, "type": "[1,3] shift of a group"}, {"product": "COCC1(F)CN1", "barrier": 181, "reaction_energy": -144, "error": 9}, {"product": "C=C(C)NF.C=O", "barrier": 223, "reaction_energy": 34, "error": 2, "type": "loss of formaldehyde"}, {"product": "COC/C(C)=N\\F", "barrier": 224, "reaction_energy": -61, "error": 2, "type": "[1,3] hydrogen shift"}, {"product": "C=C=NF.COC", "barrier": 479, "reaction_energy": 135, "error": 2}]}

{"reactant": "S=N[C@]12CCC[C@H]1O2", "reactions_kj_mol": [{"product": "O=CCCCC#[N+][S-]", "barrier": 71, "reaction_energy": -75, "error": 9}, {"product": "[S-]/N=C1\\CCCC=[O+]1", "barrier": 130, "reaction_energy": 52, "error": 9, "type": "ring opening"}, {"product": "S/N=C1\\CCC=CO1", "barrier": 150, "reaction_energy": -112, "error": 9}, {"product": "OC1(N=S)C=CCC1", "barrier": 273, "reaction_energy": -50, "error": 9}]}

{"reactant": "CC#C/C(=C\\O)NC", "reactions_kj_mol": [{"product": "CC=C=C(C=O)NC", "barrier": 169, "reaction_energy": -42, "error": 2, "type": "[1,5] hydrogen shift"}, {"product": "C=N.CC=C=C=CO", "barrier": 248, "reaction_energy": 130, "error": 2}, {"product": "CC#C/C(CO)=N\\C", "barrier": 262, "reaction_energy": -20, "error": 2, "type": "[1,3] hydrogen shift"}, {"product": "C=[NH+][C-](C#CC)CO", "barrier": 307, "reaction_energy": 105, "error": 3, "type": "[1,4] hydrogen shift"}]}